Calculated reactions, lowest barriers found (gas phase, no zero-point energy; reactants and products apart; machine-learned potential, ±3 kJ/mol)

# CC(C)(C)CS(=O)(=O)Cl.O
1. CC(C)(C)CS(=O)(O)(O)Cl; activation energy 179 kJ/mol   ΔE 137 kJ/mol
2. CC(C)(C)CS(=O)(=O)O.Cl; activation energy 180 kJ/mol   ΔE -24 kJ/mol


# O.O=CCS(=O)(=O)Cl
1. Cl.O=CCS(=O)(=O)O; activation energy 175 kJ/mol   ΔE -36 kJ/mol
2. O=CCS(=O)(O)(O)Cl; activation energy 211 kJ/mol   ΔE 167 kJ/mol


# COc1ccc(CS(=O)(=O)Cl)cc1.O
1. COc1ccc(CS(=O)(O)(O)Cl)cc1; activation energy 177 kJ/mol   ΔE 135 kJ/mol
2. COc1ccc(CS(=O)(=O)O)cc1.Cl; activation energy 244 kJ/mol   ΔE -24 kJ/mol